Computed barriers for different R in [R]c1ccco1 with hydroxylamine (addition) (gas phase, no zero-point energy; relative to separate molecules; closed-shell steps only; lowest routes found; from a machine-learned potential, ±0.7 kcal/mol)

R = acetoxy: CC(=O)Oc1ccco1.NO → CC(=O)OC1=CCC(NO)O1

barrier, kcal/mol
C[Si](C)(C)c1ccco1.NO → C[Si](C)(C)C1=CCC(NO)O1: 55
C=Cc1ccco1.NO → C=CC1=CCC(NO)O1: 60
NO.O=C(O)Cc1ccco1 → O=C(O)CC1=CCC(NO)O1: 59
NO.c1coc(C2CO2)c1 → ON[C@H]1CC=C([C@@H]2CO2)O1: 61
NO.OB(O)c1ccco1 → ONC1CC=C(B(O)O)O1: 57
CC(=O)Oc1ccco1.NO → CC(=O)OC1=CCC(NO)O1: 61